Computed activation energies (gas phase, electronic energies)

CN1C[C@H](Cl)[C@@H]2[S:1][C@@:2]21[NH2:3] → CN1C[C@H](Cl)[C@H]([SH:1])[C:2]1=[NH:3] (rearrangement): broken S1–C2, N3–H4; formed S1–H4; Ea = 27.4 ± 0.6 kcal/mol

CN1C[C@H](Cl)[C@@H:1]2[S:2][C@:3]12[NH2:4] → CN1C[C@H](Cl)[C@@H:1]([NH2:4])[C:3]1=[S:2] (rearrangement): broken C1–S2, C3–N4; formed C1–N4; Ea = 61.7 ± 0.7 kcal/mol

CN1[C@@]2(N)S[C@H]2[C@@H:2]([Cl:3])[CH2:1]1 → CN1[C@@]2(N)S[C@H]2[CH:2]=[CH:1]1.[ClH:3] (loss of hydrogen chloride): broken C1–H4, C2–Cl3; formed Cl3–H4; Ea = 61.8 ± 0.6 kcal/mol

CN1C[C@H:1]([Cl:2])[C@H:3]2[C@]1(N)[S:4]2 → CN1C[CH:1]=[CH:3]C1(N)[S:4][Cl:2] (rearrangement): broken C1–Cl2, C3–S4; formed Cl2–S4; Ea = 67.5 ± 2.2 kcal/mol

C[N:1]1C[C@H](Cl)[C@@H:2]2[S:3][C@:4]12N → C[N:1]1C[C@H](Cl)[C@@H:2]1[C:4](N)=[S:3] (rearrangement): broken N1–C4, C2–S3; formed N1–C2; Ea = 71.5 ± 2.1 kcal/mol